[1,3] hydrogen shift, calculated (electronic energies, gas phase; closed-shell steps only; machine-learned potential)

reaction energy, barrier in kcal/mol
CN1N[C@H](N)C(=C=O)[C@@H]1S → C[NH+]1NC(N)C(=C=O)C1[S-]: +14.6 ± 0.7, 28.4 ± 0.7
CC(=O)CCCCc1ccc(F)cc1 → C/C(O)=C/CCCc1ccc(F)cc1: +10.3 ± 1.0, 72.9 ± 1.0
C1=NP1 → C1N=P1: +0.6 ± 0.2, 68.8 ± 2.2
O=[N+]([O-])NCCCS → [O-]/[N+](O)=N\CCCS: +7.1 ± 0.6, 38.6 ± 0.6
NOC(=O)/C=C\O → NOC(O)=C=CO: +51.4 ± 0.5, 85.0 ± 0.5
CN(C)CCCP(C)(C)=O → CN(C)CCC=P(C)(C)O: +39.2 ± 0.7, 60.3 ± 0.7
CS(=O)(=O)CCCC(=O)OO → C=S(=O)(O)CCCC(=O)OO: +46.8 ± 0.8, 64.8 ± 0.8
CC/C(=C/C(C)CC)NN → CC/C(CC(C)CC)=N\N: -10.8 ± 0.7, 57.0 ± 0.7
CC(=O)C(C)(Br)SS → C=C(O)C(C)(Br)SS: +12.8 ± 0.6, 72.3 ± 0.6
CP(C)(=O)CCCC(N)=O → CP(C)(O)=CCCC(N)=O: +37.1 ± 0.7, 64.9 ± 0.7